Computed reactions and their energies (gas phase, electronic energies; products apart; closed-shell steps only; ±0.7 kcal/mol)

Reactions of CN(CC1CO1)C(=O)CC(C)(C)C
  CN(CCC=O)C(=O)CC(C)(C)C   energy change -20.6 kcal/mol

Reactions of Cc1ccc(CC(=O)N(C)C[N+](=O)[O-])cc1
  C=NC(=O)Cc1ccc(C)cc1.CON=O   energy change +30.6 kcal/mol

Reactions of COCC(=O)N(C)CC1CC1
  C=C(O)N(C)CC1CC1.C=O   energy change +31.2 kcal/mol  (loss of formaldehyde)
  CC/C=C/N(C)C(=O)COC   energy change -10.0 kcal/mol
  COCC(=O)N1CCC(C)C1   energy change -26.1 kcal/mol

Reactions of CC(=O)N(C)CCCl
  C/N=C(\C)O.C=CCl   energy change +33.5 kcal/mol
  C=CN(C)C(C)=O.Cl   energy change +14.3 kcal/mol  (loss of hydrogen chloride)
  C=C(O)N(C)CCCl   energy change +25.2 kcal/mol  ([1,3] hydrogen shift)
  C/N=C(\C)OCCCl   energy change +18.2 kcal/mol  ([1,3] shift of a group)
  C=CCl.CNC(C)=O   energy change +20.3 kcal/mol
  CN1C[C@@H](Cl)[C@]1(C)O   energy change +24.2 kcal/mol
  C=NCCCl.CC=O   energy change +38.4 kcal/mol  (loss of acetaldehyde)

Reactions of CCN(C)C(=O)CC1CC1
  CCN(C)/C(O)=C/C1CC1   energy change +22.1 kcal/mol  ([1,3] hydrogen shift)
  CC[NH+](C)/C([O-])=C/C1CC1   energy change +36.8 kcal/mol  ([1,3] hydrogen shift)
  C=C(C)CC(=O)N(C)CC   energy change -9.5 kcal/mol
  CC/C=C/C(=O)N(C)CC   energy change -8.7 kcal/mol
  C=C.CNC(=O)CC1CC1   energy change +19.1 kcal/mol  (loss of ethylene)
  C/C=N\C.O=CCC1CC1   energy change +37.0 kcal/mol
  C1=CC1.C=C(O)N(C)CC   energy change +73.6 kcal/mol

Reactions of CC(=O)N(C)COc1ccccc1
  C=C1O[C@@H]2C=CC=C[C@H]2OCN1C   energy change +52.2 kcal/mol